Computed reactions, easiest found (electronic energies, gas phase; products apart; closed-shell steps only)

product, barrier, reaction energy (kcal/mol)

COC(=O)S/C(C)=C/CC=S
C=C(SC(=O)OC)[C@@H]1C[C@@H]1S	31.1 ± 0.8	9.0 ± 0.8
C=C(/C=C\CS)SC(=O)OC	49.8 ± 0.8	2.5 ± 0.8
C=C(SC(=O)OC)C1CCS1	50.3 ± 2.1	-0.3 ± 0.8
COC(=O)SC1(C)CC=CS1	57.0 ± 0.8	-19.2 ± 0.8
COC(=O)S/C(C)=C/C=C\S	58.0 ± 0.8	-4.5 ± 0.8
CC#CCC=S.COC(O)=S	64.3 ± 0.8	39.5 ± 0.8
C=C=CCC=S.COC(O)=S	65.3 ± 0.8	42.2 ± 0.8
CNC(N)[BH2-]N1NN=C(C)N=C1[NH+]=O
CN[C@@H](N)BN1[NH+]=N[C@H](C)N=C1N[O-]	38.4 ± 2.4	5.6 ± 2.5
C=C1OC1(C)ON
CC(=O)C(=O)CN	36.8 ± 2.2	-72.8 ± 0.5
C#C[Si@@H](N)C[C@H](Cl)C#N
C#C[Si@@H]1C[C@H](Cl)C(=N)N1	68.5 ± 0.6	-8.3 ± 0.6
C#C[Si@@]1(N)C[C@H](Cl)C=N1	69.0 ± 0.7	-21.4 ± 0.6
C#C.N#CC(Cl)C[SiH]=N	82.6 ± 0.7	62.6 ± 0.6
C#C[Si@@H](N)C[C@@]1(Cl)C=N1	83.4 ± 2.1	37.0 ± 0.6